Computed reactions and their energies (gas phase, electronic energies; products apart; closed-shell steps only; ±3 kJ/mol)

NCCC([SiH3])CN
* C=CCCN.N[SiH3], reaction energy 4 kJ/mol
* NCC1CCN[SiH2]1.[H][H], reaction energy -4 kJ/mol  (loss of hydrogen)
* NCCCCN[SiH3], reaction energy -58 kJ/mol
* C=C([SiH3])CCN.N, reaction energy 46 kJ/mol  (loss of ammonia)
* CCC(CN)[SiH2]N, reaction energy -131 kJ/mol
* C=N.NCCC[SiH3], reaction energy 84 kJ/mol


CC(CN)c1ccncc1
* C/C=C1\C=CN=CC1.C=N, reaction energy 223 kJ/mol
* C[C@H]1CN[C@@H]2CN=CC=C12, reaction energy 90 kJ/mol
* C[C@H]1CN[C@]12C=CN=CC2, reaction energy 170 kJ/mol
* C=N.CCc1ccncc1, reaction energy 95 kJ/mol
* CC(CN)C1=C=CN=CC1, reaction energy 311 kJ/mol


CC(CN)C1CC1
* C/C=C/C(C)CN, reaction energy -35 kJ/mol
* C=CCC(C)CN, reaction energy -19 kJ/mol
* C=C(C)C1CC1.N, reaction energy 51 kJ/mol  (loss of ammonia)


NCC(CC(F)F)B(O)O
* N/C=C/CC(F)F.OBO, reaction energy 130 kJ/mol
* NC[C@H]1C[C@@H]1F.OB(O)F, reaction energy 8 kJ/mol
* C=C(CC(F)F)B(O)O.N, reaction energy 74 kJ/mol  (loss of ammonia)
* F.NCC(/C=C\F)B(O)O, reaction energy 98 kJ/mol  (loss of hydrogen fluoride)
* F.NCC(/C=C/F)B(O)O, reaction energy 91 kJ/mol  (loss of hydrogen fluoride)
* C=N.OB(O)CCC(F)F, reaction energy 115 kJ/mol
* NC[C@H](B(O)O)[C@@H](F)CF, reaction energy 37 kJ/mol


COCC([SiH3])CN
* C=CCN.CO[SiH3], reaction energy -25 kJ/mol
* C=CCOC.N[SiH3], reaction energy 16 kJ/mol
* C=C([SiH3])COC.N, reaction energy 56 kJ/mol  (loss of ammonia)
* CN.COCC=[SiH2], reaction energy 185 kJ/mol  (loss of methylamine)
* C=N.COCC[SiH3], reaction energy 88 kJ/mol


C=CCC(CN)c1ccccc1
* C=CCCc1ccccc1.C=N, reaction energy 92 kJ/mol


CC#CC(CN)CCc1ccccc1
* C=N.CC#CCCCc1ccccc1, reaction energy 97 kJ/mol


C#CCCC(CN)C(C)(C)C
* C#CCCC(=C)C(C)(C)C.N, reaction energy 44 kJ/mol  (loss of ammonia)
* C#CCCCCN.C=C(C)C, reaction energy 79 kJ/mol